Reactions found by calculation (electronic energies, gas phase; products apart; closed-shell steps only; from a machine-learned potential, ±0.6 kcal/mol)

reactant: N[C@@H:1]1C=C([CH2:2][Cl:3])[C@H](S)C1
product: N[C:1]1=CC(=[CH2:2])C(S)C1.[ClH:3]
bonds: broken C1–H4, C2–Cl3; formed Cl3–H4
barrier: 56.9 kcal/mol
reaction energy: +8.2 kcal/mol

reactant: N[C@H]1C[C@@H]([SH:3])[C:2](CCl)=[CH:1]1
product: N[C@H]1C[C@@H]2[C@:2](CCl)([CH2:1]1)[S:3]2
bonds: broken S3–H4; formed C1–H4, C2–S3
barrier: 57.3 kcal/mol
reaction energy: -3.8 kcal/mol

reactant: S[C@@H]1C[C@H]([NH2:1])[CH:2]=C1CCl
product: S[C@@H]1C[C@H]([NH3+:1])[C-:2]=C1CCl
bonds: broken C2–H3; formed N1–H3
barrier: 71.7 kcal/mol
reaction energy: +63.3 kcal/mol

reactant: S[C@@H]1C[C@H]([NH2:1])[CH:2]=[C:3]1CCl
product: S[C@@H]1C[C@@H]2[NH:1][C@@H:2]2[C@H:3]1CCl
bonds: broken N1–H4; formed N1–C2, C3–H4
barrier: 83.4 kcal/mol
reaction energy: +11.2 kcal/mol

reactant: C=C/[CH:1]=[O+]/[BH2-:2]C
product: C=C[CH2:1]O[BH:2]C
bonds: broken B2–H3; formed C1–H3
barrier: 15.6 kcal/mol
reaction energy: -39.7 kcal/mol

reactant: CC(CN[NH2:1])[C:2](N)=C=O
product: C[C@@H]1CN[NH2+:1][C@:2]1(N)[C-]=O
bonds: formed N1–C2
barrier: 38.3 kcal/mol
reaction energy: +27.8 kcal/mol

reactant: NNC[CH:2]([CH3:1])[C:3](=C=O)[NH2:4]
product: NNC[CH:2]=[CH2:1].[O-]C#[C:3][NH3+:4]
bonds: broken C1–H5, C2–C3; formed N4–H5
barrier: 70.8 kcal/mol
reaction energy: +81.1 kcal/mol

reactant: C[CH:1]([CH2:2]NN)[C:3](N)=C=[O:4]
product: C/[CH:1]=[CH:2]\NN.N[C:3]#C[OH:4]
bonds: broken C1–C3, C2–H5; formed O4–H5
barrier: 70.8 kcal/mol
reaction energy: +49.9 kcal/mol

reactant: CC(CNN)[C:1]([NH2:2])=[C:3]=O
product: CC(CNN)[CH:1]=[NH:2].[O+]#[C-:3]
bonds: broken C1–C3, N2–H4; formed C1–H4
barrier: 74.1 kcal/mol
reaction energy: -7.9 kcal/mol

reactant: C/[CH:1]=C(\CC=O)[O:2][CH2:3][OH:4]
product: C[CH2:1]C(CC=O)=[O:2].[CH2:3]=[O:4]
bonds: broken O2–C3, O4–H5; formed C1–H5
barrier: 35.9 kcal/mol
reaction energy: +4.6 kcal/mol

reactant: OCO/[C:2](=C/[CH3:1])C[CH:3]=[O:4]
product: OCO[C@@:2]1(C=[CH2:1])C[C@@H:3]1[OH:4]
bonds: broken C1–H5; formed C2–C3, O4–H5
barrier: 46.5 kcal/mol
reaction energy: +22.3 kcal/mol

reactant: C/C=C(\CC=O)[O:1][CH2:2][OH:3]
product: C/C=C(\CC=O)[OH:1].[CH2:2]=[O:3]
bonds: broken O1–C2, O3–H4; formed O1–H4
barrier: 51.1 kcal/mol
reaction energy: +15.3 kcal/mol

reactant: O=[CH:3][CH2:2]/C(=C\[CH3:1])OCO
product: O=[CH2:3].OCOC(C=[CH2:1])=[CH2:2]
bonds: broken C1–H4, C2–C3; formed C3–H4
barrier: 64.5 kcal/mol
reaction energy: +29.4 kcal/mol

reactant: OCO/C(=C/[CH3:1])[CH2:2][CH:3]=[O:4]
product: OCO/C(C=[CH2:1])=[CH:2]/[CH2:3][OH:4]
bonds: broken C1–H5, C2–H6; formed C3–H6, O4–H5
barrier: 74.3 kcal/mol
reaction energy: +13.3 kcal/mol